Computed reactions and their energies (electronic energies, gas phase; products apart; from a machine-learned potential)

reactant: [N-]=[N+:3]=[N:2][CH2:1]Cc1ccc([N+](=O)[O-])cc1
product: N#[N:3].O=[N+]([O-])c1ccc(C[CH:1]=[NH:2])cc1
bonds: broken C1–H4, N2–N3; formed N2–H4
reaction energy: -50.6 ± 1.0 kcal/mol

reactant: [N-]=[N+]=NCCc1cc[c:1]([N+:2]([O-])=[O:3])cc1
product: [N-]=[N+]=NCCc1cc[c:1]([O:3][N:2]=O)cc1
bonds: broken C1–N2; formed C1–O3
reaction energy: 2.5 ± 1.0 kcal/mol

reactant: [N-]=[N+]=N[CH2:1]Cc1ccc([N+](=O)[O-])[cH:2]c1
product: N#[N+]/N=[CH:1]\CC1=C[CH2:2]C(=[N+]([O-])[O-])C=C1
bonds: broken C1–H3; formed C2–H3
reaction energy: 67.0 ± 2.2 kcal/mol


reactant: C[CH:1]([N:2]=[N+:3]=[N-])[Si:4](C)(C)C
product: C/[CH:1]=[N:2]/[Si:4](C)(C)C.N#[N:3]
bonds: broken C1–Si4, N2–N3; formed N2–Si4
reaction energy: -64.2 ± 0.6 kcal/mol

reactant: C[Si](C)(C)[CH:2]([CH3:1])[N:3]=[N+]=[N-:4]
product: C[Si](C)(C)[CH:2]=[CH2:1].[N+](=[N-:3])=[NH:4]
bonds: broken C1–H5, C2–N3; formed N4–H5
reaction energy: 18.4 ± 0.6 kcal/mol

reactant: C[CH:1](N=[N+]=[N-:2])[Si:3](C)(C)C
product: C/[CH:1]=N/N=[N:2]\[Si:3](C)(C)C
bonds: broken C1–Si3; formed N2–Si3
reaction energy: 0.6 ± 0.6 kcal/mol

reactant: C[Si](C)(C)[CH:1](C)N=[N+]=[N-:2]
product: C[Si](C)(C)/[C:1](C)=N/N=[NH:2]
bonds: broken C1–H3; formed N2–H3
reaction energy: 9.5 ± 0.6 kcal/mol


reactant: [N-]=[N+:3]=[N:2][CH2:1]CS
product: N#[N:3].SC[CH:1]=[NH:2]
bonds: broken C1–H4, N2–N3; formed N2–H4
reaction energy: -51.8 ± 0.4 kcal/mol

reactant: [N-]=[N+:4]=[N:3][CH2:2][CH2:1]S
product: N#[N:4].S[CH2:1][N:3]=[CH2:2]
bonds: broken C1–C2, N3–N4; formed C1–N3
reaction energy: -42.6 ± 0.4 kcal/mol

reactant: S[CH2:1][CH2:2][N:3]=[N+]=[N-:4]
product: S[CH:1]=[CH2:2].[N+](=[N-:3])=[NH:4]
bonds: broken C1–H5, C2–N3; formed N4–H5
reaction energy: 18.3 ± 0.4 kcal/mol

reactant: C(C[SH:2])N=[N+]=[N-:1]
product: C1C[SH:2]=[N:1]N=N1
bonds: formed N1–S2
reaction energy: 47.5 ± 0.4 kcal/mol

reactant: C(C[SH:3])[N:1]=[N+]=[N-:2]
product: C1C[S:3][N:1]1N=[NH:2]
bonds: broken S3–H4; formed N1–S3, N2–H4
reaction energy: 20.7 ± 0.4 kcal/mol

reactant: SC[CH2:1]N=[N+]=[N-:2]
product: SC/[CH:1]=N/N=[NH:2]
bonds: broken C1–H3; formed N2–H3
reaction energy: 10.7 ± 0.4 kcal/mol


reactant: CC([CH:1](C)[N:2]=[N+]=[N-:3])=[CH2:4]
product: C/C(=[CH:1]\C)[CH2:4][N:3]=[N+]=[N-:2]
bonds: broken C1–N2; formed N3–C4
reaction energy: 1.2 ± 0.6 kcal/mol

reactant: CC(N=[N+]=[N-:1])[C:2](C)=[CH2:3]
product: C[C@@H]1N=N[N:1]2[C@:2]1(C)[CH2:3]2
bonds: formed N1–C2, N1–C3
reaction energy: 8.0 ± 0.6 kcal/mol

reactant: C=C(C)[CH:1](C)[N:2]=[N+:3]=[N-]
product: C=C(C)[C:1](C)=[NH:2].N#[N:3]
bonds: broken C1–H4, N2–N3; formed N2–H4
reaction energy: -55.9 ± 0.6 kcal/mol

reactant: C=C(C)[CH:2]([CH3:1])[N:3]=[N+:4]=[N-]
product: C=C(C)/[CH:2]=[N:3]/[CH3:1].N#[N:4]
bonds: broken C1–C2, N3–N4; formed C1–N3
reaction energy: -48.7 ± 0.6 kcal/mol

reactant: C=C(C)[CH:2]([CH3:1])[N:3]=[N+]=[N-:4]
product: C=C(C)[CH:2]=[CH2:1].[N+](=[N-:3])=[NH:4]
bonds: broken C1–H5, C2–N3; formed N4–H5
reaction energy: 17.6 ± 0.6 kcal/mol

reactant: C=C(C)[CH:1](C)N=[N+]=[N-:2]
product: C=C(C)/[C:1](C)=N\N=[NH:2]
bonds: broken C1–H3; formed N2–H3
reaction energy: 11.8 ± 0.6 kcal/mol


reactant: CC(N=[N+]=[N-:1])[S:2]C
product: CC1N=N[N:1]=[S:2]1C
bonds: formed N1–S2
reaction energy: 24.4 ± 0.5 kcal/mol

reactant: CC([N:1]=[N+:2]=[N-])[S:3]C
product: CC1[N:1]=[S:3]1C.N#[N:2]
bonds: broken N1–N2; formed N1–S3
reaction energy: -3.0 ± 0.5 kcal/mol

reactant: CS[CH:2]([CH3:1])[N:3]=[N+:4]=[N-]
product: CS/[CH:2]=[N:3]/[CH3:1].N#[N:4]
bonds: broken C1–C2, N3–N4; formed C1–N3
reaction energy: -48.3 ± 0.5 kcal/mol

reactant: C[CH:1](N=[N+]=[N-:2])[S:3]C
product: C/[CH:1]=N/N=[N:2]\[S:3]C
bonds: broken C1–S3; formed N2–S3
reaction energy: 12.2 ± 0.5 kcal/mol

reactant: CS[CH:2]([CH3:1])[N:3]=[N+]=[N-:4]
product: CS[CH:2]=[CH2:1].[N+](=[N-:3])=[NH:4]
bonds: broken C1–H5, C2–N3; formed N4–H5
reaction energy: 19.7 ± 0.5 kcal/mol


reactant: COCC[CH2:1][N:2]=[N+:3]=[N-]
product: COCC[CH:1]=[NH:2].N#[N:3]
bonds: broken C1–H4, N2–N3; formed N2–H4
reaction energy: -51.6 ± 0.6 kcal/mol

reactant: COC[CH2:1]C[N:2]=[N+:3]=[N-]
product: COC[CH:1]1C[NH:2]1.N#[N:3]
bonds: broken C1–H4, N2–N3; formed C1–N2, N2–H4
reaction energy: -35.0 ± 0.6 kcal/mol

reactant: COC[CH2:1][CH2:2][N:3]=[N+]=[N-:4]
product: COC[CH:1]=[CH2:2].[N+](=[N-:3])=[NH:4]
bonds: broken C1–H5, C2–N3; formed N4–H5
reaction energy: 20.1 ± 0.6 kcal/mol

reactant: COCC[CH2:1]N=[N+]=[N-:2]
product: COCC/[CH:1]=N\N=[NH:2]
bonds: broken C1–H3; formed N2–H3
reaction energy: 12.3 ± 0.6 kcal/mol

reactant: COCC[CH2:1]N=[N+]=[N-:2]
product: COCC/[CH:1]=N/N=[NH:2]
bonds: broken C1–H3; formed N2–H3
reaction energy: 10.8 ± 0.6 kcal/mol